Addition, calculated (gas phase, electronic energies; relative to separate molecules; closed-shell steps only; ±4 kJ/mol)

reaction energy, barrier in kJ/mol
N=C1CCSC1.NCSN=O>>NC1(NCSN=O)CCSC1  -57  192
CC(S)C=N.Nc1conn1>>CC(S)C(=N)N1N=C(N)CO1  -5  255
BN1CC(C)N1.N=C=N/C=N/N>>BN1N[C@@H](C)[C@H]1C(=N)/N=C\NN  -119  186
C/C=C(\S)CBr.COC(=N)C=O>>C/C=C(/CBr)SC(O)C(=N)OC  -65  140
C1=CSCCN=1.C=C(O)NCl>>O=C(CC1=NCCSC1)NCl  -325  12
C/N=C(/O)Cl.C1=C2NOC2=CS1>>CN(C(=O)Cl)C12CSC=C1NO2  -111  116
C/C=C(/Cl)CN.CC(F)C=O>>C=C[C@@](Cl)(CN)[C@@H](O)[C@H](C)F  -48  151
C#COC(C)Cl.CC(=N)C(C)C>>C=C(NC(=C)C(C)C)OC(C)Cl  -187  143
CC(S)C=N.Nc1conn1>>C[C@@H](C=N)S[C@H]1ONN=C1N  -1  172
C=C(S)C#CCl.C=C1[C@@H](C)[C@@H]1Cl>>C[C@H]1[C@H](Cl)[C@]1(C)CC(=S)C#CCl  -174  86
O=C(O)C#CO.S=C=C1C=CC1>>OC#CC(O)(O)C1C=CC1=C=S  -4  205
CP(CS)SS.S=C1CCCN1>>CP(CS)SSC1([S-])CCC[NH2+]1  36  152
C#CC.C[C@@H]1C(=N)[C@H]1C>>C=C=CC1(N)[C@@H](C)[C@@H]1C  -135  126
C/C=C(\S)CBr.COC(=N)C=O>>C/C=C(/CBr)SC(N)(C=O)OC  -28  96
C#CCC(C)S.C1[SiH2]P1>>C=C(CC(C)S)P1C[SiH2]1  -162  184